Loss of isocyanic acid, calculated (gas phase, electronic energies; products apart; closed-shell steps only; machine-learned potential)

(reaction energy, barrier; kJ/mol)
COC(C)=C=C(C#N)OC=N>>COC(C)=C=C=C=N.N=C=O  79 ± 3  298 ± 9
C/C=C/C(CC)OC#N>>CC=C=CCC.N=C=O  27 ± 3  184 ± 3
CC[C@H](N=C=O)[C@@H](C)N>>CC/C=C(/C)N.N=C=O  57 ± 3  286 ± 3
NCC(=O)N=C=O>>N=C=O.NC=C=O  146 ± 2  278 ± 2
C/C=C/C(CC)OC#N>>C/C=C/C=C/C.N=C=O  -40 ± 3  127 ± 3
NC(=O)/C=C\Br>>C=CBr.N=C=O  65 ± 2  326 ± 2